Calculated relative energies of isomers, eV (electronic energies, gas phase; best shapes found; ±0.03 eV)

| isomer | energy |
|---|---|
| NC(=O)C(F)c1ccccc1 | 0.00 |
| N=C(O)C(F)c1ccccc1 | 0.54 |
| N/C(O)=C(\F)c1ccccc1 | 1.00 |
| N[C@H]1O[C@@]1(F)c1ccccc1 | 1.32 |
| O=C1N[C@H]2C=CC=C[C@@H]2[C@H]1F | 1.33 |
| N=C1O[C@H]2C=CC=C[C@@H]2[C@@H]1F | 2.03 |